Calculated reactions and barriers (gas phase, electronic energies; relative to separate molecules; from a machine-learned potential, ±3 kJ/mol)

C=C1C=N[C:1]1=[O:2].C[Si](O)(O)C[OH:3] → C=C1C=N[C:1]1([OH:2])[O:3]C[Si](C)(O)O (addition): broken O3–H4; formed C1–O3, O2–H4; ΔE = -37 kJ/mol, Ea = 143 kJ/mol

FC1=C(Br)[O:1][NH:2]S1 → F/C([S+]=[NH:2])=C(\Br)[O-:1] (ring opening): broken O1–N2; ΔE = -148 kJ/mol, Ea = 40 kJ/mol

C=[C:1]=[CH:2]C(N)C/[C:3](C)=C\[OH:4] → C=[C:1]1[CH2:2][C@@H](N)C[C@:3]1(C)C=[O:4] (rearrangement): broken O4–H5; formed C1–C3, C2–H5; ΔE = -139 kJ/mol, Ea = 151 kJ/mol

CPC=[C:1]=[S:2].FC(C#[C:4]F)=[CH2:3] → CP/C=[C:1]1\[S:2][C:4](F)=C=C(F)[CH2:3]1 ([4+2] cycloaddition): formed C1–C3, S2–C4; ΔE = -168 kJ/mol, Ea = 67 kJ/mol

CPC=[C:1]=[S:2].FC(C#[C:4]F)=[CH2:3] → CP/C=[C:1]1\[S:2][CH2:3]C(F)=C=[C:4]1F ([4+2] cycloaddition): formed C1–C4, S2–C3; ΔE = -174 kJ/mol, Ea = 69 kJ/mol

CPC=[C:1]=[S:2].FC(C#[C:4]F)=[CH2:3] → CP/C=[C:1]1/[S:2][C:4](F)=C=C(F)[CH2:3]1 ([4+2] cycloaddition): formed C1–C3, S2–C4; ΔE = -168 kJ/mol, Ea = 95 kJ/mol